Computed reactions and barriers (gas phase, electronic energies; products apart; closed-shell steps only; from a machine-learned potential)

NC[C@H:1]1C=C[C@@H:2]1Cl → NC/[CH:1]=C/C=[CH:2]/Cl (ring opening): broken C1–C2; barrier 132 ± 2 kJ/mol; reaction energy -40 ± 2 kJ/mol

Cl[C@@H]1[C@@H:3]([CH2:2][NH2:1])C=[CH:4]1 → ClC1[CH:3]=C[CH2:4]1.[NH:1]=[CH2:2] (fragmentation): broken N1–H5, C2–C3; formed C4–H5; barrier 239 ± 2 kJ/mol; reaction energy +99 ± 2 kJ/mol

NC[C@H:1]1C=C[C@@H:2]1[Cl:3] → NC[C:1]1=CC=[CH:2]1.[ClH:3] (loss of hydrogen chloride): broken C1–H4, C2–Cl3; formed Cl3–H4; barrier 279 ± 2 kJ/mol; reaction energy +222 ± 2 kJ/mol

---

C[C:1]1=[C:2](CO)[O:3]C=C[CH2:4]1 → C(C=[CH2:4])=[O:3].C[C:1]#[C:2]CO (retro-[4+2] cycloaddition): broken C1–C4, C2–O3; barrier 282 ± 2 kJ/mol; reaction energy +186 ± 2 kJ/mol

CC1=C(C[OH:1])O[CH:2]=[CH:3]C1 → CC1=C2C[O:1][CH:2](O2)[CH2:3]C1 (rearrangement): broken O1–H4; formed O1–C2, C3–H4; barrier 342 ± 2 kJ/mol; reaction energy +82 ± 2 kJ/mol

C[C:1]1=C([CH2:2]O)O[CH:3]=[CH:4]C1 → C[C@@:1]12C[C@@H:4]1[CH2:3]O/C2=[CH:2]\O (rearrangement): broken C2–H5; formed C1–C4, C3–H5; barrier 350 ± 2 kJ/mol; reaction energy +34 ± 2 kJ/mol

OC[C:2]1=C([CH3:1])C[CH:4]=[CH:3]O1 → OC[C@@:2]12O[C@@H:3]1[CH2:4]CC2=[CH2:1] (rearrangement): broken C1–H5; formed C2–C3, C4–H5; barrier 378 ± 2 kJ/mol; reaction energy +34 ± 2 kJ/mol

CC1=[C:1]([CH2:2][OH:3])OC=CC1 → CC1=[CH:1]OC=CC1.[CH2:2]=[O:3] (loss of formaldehyde): broken C1–C2, O3–H4; formed C1–H4; barrier 435 ± 2 kJ/mol; reaction energy +85 ± 2 kJ/mol

---

N/C(=C1\CSC[O:3][CH2:2]1)[OH:1] → NC(C(CSC[OH:3])=[CH2:2])=[O:1] (rearrangement): broken O1–H4, C2–O3; formed O3–H4; barrier 113 ± 3 kJ/mol; reaction energy -62 ± 3 kJ/mol

N/C([OH:1])=[C:2]1/COCSC1 → NC(=[O:1])[CH:2]1COCSC1 ([1,3] hydrogen shift): broken O1–H3; formed C2–H3; barrier 152 ± 3 kJ/mol; reaction energy -107 ± 3 kJ/mol

N/[C:1](O)=C1/COC[S:2][CH2:3]1 → N[C:1]1(O)C(=[CH2:3])COC[S:2]1 ([1,3] shift of a group): broken S2–C3; formed C1–S2; barrier 158 ± 3 kJ/mol; reaction energy +7 ± 3 kJ/mol

C1OC/C(=[C:2](/[NH2:1])[OH:3])CS1 → C1OCC(=[C:2]=[O:3])CS1.[NH3:1] (loss of ammonia): broken N1–C2, O3–H4; formed N1–H4; barrier 160 ± 3 kJ/mol; reaction energy +64 ± 3 kJ/mol

N/[C:1](O)=C1\CS[CH2:4][O:3][CH2:2]1 → N[CH:1](O)C(CS[CH:4]=[O:3])=[CH2:2] (rearrangement): broken C2–O3, C4–H5; formed C1–H5; barrier 200 ± 3 kJ/mol; reaction energy -15 ± 3 kJ/mol

---

C=[C:1]=C(N)C(C)[N:2]=O → C=[C:1]1C(=[NH2+])C(C)[N:2]1[O-] (ring closure (ring of 4)): formed C1–N2; barrier 97 ± 3 kJ/mol; reaction energy +41 ± 9 kJ/mol

C=C=[C:1]([NH2:2])[CH:3](C)N=[O:4] → C/[CH:3]=N/[OH:4].C=C=[C:1]=[NH:2] (fragmentation): broken C1–C3, N2–H5; formed O4–H5; barrier 184 ± 2 kJ/mol; reaction energy +64 ± 2 kJ/mol

N[C:2](=C=[CH2:1])[CH:3](N=O)[CH3:4] → N[C:2]#C[CH3:1].O=N[CH:3]=[CH2:4] (fragmentation): broken C2–C3, C4–H5; formed C1–H5; barrier 220 ± 2 kJ/mol; reaction energy +113 ± 2 kJ/mol

---

C/C=[C:3](/[S:2]C#[CH:1])[NH2:4] → C(=[CH2:1])=[S:2].CC=[C:3]=[NH:4] (fragmentation): broken S2–C3, N4–H5; formed C1–H5; barrier 185 ± 2 kJ/mol; reaction energy +60 ± 2 kJ/mol

---

C[N+](=[CH2:1])[BH2-:2]O → CN([CH3:1])[BH:2]O ([1,3] hydrogen shift): broken B2–H3; formed C1–H3; barrier 134 ± 1 kJ/mol; reaction energy -164 ± 1 kJ/mol

C[N+:2](=[CH2:1])[BH2-:3][OH:4] → C[NH+:2]([CH3:1])[BH:3][O-:4] (rearrangement): broken B3–H5, O4–H6; formed C1–H6, N2–H5; barrier 215 ± 2 kJ/mol; reaction energy -47 ± 1 kJ/mol

C=[N+](C)[BH2-:1][OH:2] → C=[N+](C)[BH:1][O-:2].[H:3][H:4] (loss of hydrogen): broken B1–H3, O2–H4; formed H3–H4; barrier 268 ± 2 kJ/mol; reaction energy +87 ± 2 kJ/mol

C=[N+:1]([CH3:2])[BH2-:3]O → C=[N:1][BH:3]O.[CH4:2] (loss of methane): broken N1–C2, B3–H4; formed C2–H4; barrier 325 ± 2 kJ/mol; reaction energy -61 ± 1 kJ/mol

---

O=C1CC[O:1][CH2:2][CH:3]1[SiH3:4] → O=C(CC[O:1][SiH3:4])[CH:3]=[CH2:2] (rearrangement): broken O1–C2, C3–Si4; formed O1–Si4; barrier 173 ± 2 kJ/mol; reaction energy -45 ± 2 kJ/mol

O=C1CC[O:1][CH2:2][CH:3]1[SiH3] → O=C(CC[OH:1])[C:3]([SiH3])=[CH2:2] (rearrangement): broken O1–C2, C3–H4; formed O1–H4; barrier 254 ± 2 kJ/mol; reaction energy +30 ± 2 kJ/mol

[SiH3][CH:2]1COCCC1=[O:1] → [SiH3][C:2]1=C([OH:1])CCOC1 ([1,3] hydrogen shift): broken C2–H3; formed O1–H3; barrier 261 ± 2 kJ/mol; reaction energy +29 ± 2 kJ/mol

O=C1C([SiH3])C[O:3][CH2:2][CH2:1]1 → O=C(C([SiH3])C[OH:3])[CH:1]=[CH2:2] (rearrangement): broken C1–H4, C2–O3; formed O3–H4; barrier 286 ± 2 kJ/mol; reaction energy +39 ± 2 kJ/mol

O=[C:1]1CCOC[CH:2]1[SiH3:3] → O=[CH:1]CCOC[CH:2]=[SiH2:3] (rearrangement): broken C1–C2, Si3–H4; formed C1–H4; barrier 303 ± 3 kJ/mol; reaction energy +189 ± 2 kJ/mol

O=[C:1]1C([SiH3])CO[CH2:3][CH2:2]1 → O=[CH:1]C([SiH3])CO[CH:3]=[CH2:2] (rearrangement): broken C1–C2, C3–H4; formed C1–H4; barrier 323 ± 2 kJ/mol; reaction energy +93 ± 2 kJ/mol

---

O=C1C=CC[C:2]1([CH3:1])[Cl:3] → O=C1C=CC[C:2]1=[CH2:1].[ClH:3] (loss of hydrogen chloride): broken C1–H4, C2–Cl3; formed Cl3–H4; barrier 238 ± 2 kJ/mol; reaction energy +72 ± 2 kJ/mol

C[C:1]1([Cl:2])C(=O)C=C[CH2:3]1 → C[C:1]1=[CH:3]C=CC1=O.[ClH:2] (loss of hydrogen chloride): broken C1–Cl2, C3–H4; formed Cl2–H4; barrier 243 ± 3 kJ/mol; reaction energy +88 ± 2 kJ/mol

O=C1C(Cl)([CH3:1])C[CH:2]=[CH:3]1 → O=C1[C@]2(Cl)C[CH2:2][C@H:3]1[CH2:1]2 (rearrangement): broken C1–H4; formed C1–C3, C2–H4; barrier 338 ± 9 kJ/mol; reaction energy +74 ± 2 kJ/mol

CC1(Cl)CC=[CH:1]C1=[O:2] → CC1(Cl)CC=[C:1]=C1[OH:2] ([1,3] hydrogen shift): broken C1–H3; formed O2–H3; barrier 341 ± 2 kJ/mol; reaction energy +269 ± 2 kJ/mol

CC1(Cl)C(=[O:2])C=C[CH2:1]1 → CC1(Cl)C([OH:2])=CC=[CH:1]1 ([1,5] hydrogen shift): broken C1–H3; formed O2–H3; barrier 422 ± 2 kJ/mol; reaction energy +56 ± 2 kJ/mol

C[C:1]1(Cl)[CH2:2]C=C[C:3]1=O → C[CH:1](Cl)/[CH:2]=C\C=[C:3]=O (rearrangement): broken C1–C3, C2–H4; formed C1–H4; barrier 442 ± 2 kJ/mol; reaction energy +94 ± 2 kJ/mol